Easiest reactions found, calculated (gas phase, no zero-point energy; products apart; from a machine-learned potential)

# C#CP(C=C=S)CCC

| product | reaction energy (kcal/mol) | barrier (kcal/mol) | kind |
|---|---|---|---|
| C#CSC=C=PCCC | 20.1 ± 0.6 | 29.2 ± 0.6 | [3,3] sigmatropic shift |
| C=C=PC=C=S.C=CC | 24.1 ± 0.6 | 49.8 ± 0.6 | loss of propene |
| C#C/P=C/C=S.C=CC | 25.4 ± 0.6 | 52.2 ± 2.1 | loss of propene |
| C#CP1C=C(S)C(C)C1 | -18.8 ± 0.6 | 60.3 ± 0.6 |  |